Computed reactions and their energies (electronic energies, gas phase; ±0.4 kcal/mol)

O=C(Cc1ccccc1)O[O-]

| product | reaction energy (kcal/mol) | kind |
|---|---|---|
| [O-]/C(=C/c1ccccc1)OO | -4.2 | [1,4] hydrogen shift |
| O=C([O-])CC1=CC=C[C@@H]2O[C@H]12 | -30.4 |  |
| C=C([O-])OOc1ccccc1 | +18.1 | [1,4] shift of a group |
| O=C([O-])OCc1ccccc1 | -75.8 |  |
| [O-][OH+]/C([O-])=C/c1ccccc1 | +33.5 | [1,3] hydrogen shift |